Loss of ethane: 8 computed examples (gas phase, electronic energies; products apart; closed-shell steps only; machine-learned potential)

barrier, reaction energy in kcal/mol
CCC(=O)CCS → CC.O=C1CCS1: 73.0 ± 0.5, 10.7 ± 0.5
C/C=N\C(C)(CC)C(C)C → C=C/N=C(/C)C(C)C.CC: 73.9 ± 0.7, 13.6 ± 0.7
CC[C@@H]1C=CC[C@H]1O → CC.OC1C=CC=C1: 80.8 ± 2.0, 23.5 ± 0.3
CC#C[SiH]([SiH3])CC → C=C=C=[SiH][SiH3].CC: 87.6 ± 0.5, 53.0 ± 0.5
CCC1(C)NSC(=O)N1N → CC.Cc1nsc(=O)n1N: 93.4 ± 0.8, 1.1 ± 0.7
C#CC(=S)C(O)CC → C#CC(=S)C=O.CC: 95.2 ± 0.6, 19.3 ± 0.6
CCC(N[SiH2]N)OC → CC.CO/C=N/[SiH2]N: 98.7 ± 0.6, 12.8 ± 0.6
CCC(N)C#CC(C)C → CC.CC(C)C#CC=N: 105.8 ± 0.6, 18.4 ± 0.6